Calculated relative energies of isomers, kcal/mol (gas phase, no zero-point energy; best shapes found; from a machine-learned potential)

isomer,energy
CCC(F)C(=N)O,0
CCC(O)C(=N)F,5 ± 1
CC/C(O)=C(\N)F,16 ± 1
CC[C@H]1O[C@@]1(N)F,21 ± 1
CCC(O)/C=N\F,56 ± 1

isomer,energy
N=C1[C@H](N)N2C[C@H]1[C@H](N)P2,0
NC1=C(C=[NH2+])CN([PH-])C1N,30 ± 2
NC1=C2CN(P[C@H]2N)[C@H]1N,44 ± 1
N[C@H]1[C@@H](N)[C@@]2(C=[NH2+])CN1[P-]2,54 ± 1
NC1=C2CN([P-][C@H]2[NH3+])[C@H]1N,84 ± 1

isomer,energy
C=CCC(=O)/C(=C/P)NC,0
C=CC/C([O-])=C(\CP)[NH+]=C,13 ± 1
C=CC[C@]1(O)/C(=N/C)[C@H]1P,32 ± 1

isomer,energy
C=C1[SiH2]C=C1C,0
C=C[SiH2]C#CC,7 ± 1
C=C=C[SiH2]C=C,15 ± 1
C=C1[C@H]2[SiH2][C@@]12C,32 ± 1

isomer,energy
O=CNC(Br)(C=O)CO,0
N[C@@](Br)(C=O)[C@H](O)C=O,10 ± 1
N=C(C=O)[C@H](O)[C@H](O)Br,14 ± 1
O=C[C@]1(Br)N[C@H](O)[C@H]1O,25 ± 1
O[C@@H]1O[C@H]2N[C@]1(Br)[C@@H]2O,34 ± 1

isomer,energy
CN1CNCS1,0
C=NC[NH+](C)[S-],23 ± 1
C=[NH+]CN(C)[S-],44 ± 2